Calculated reactions, lowest barriers found (electronic energies, gas phase; reactants and products apart; from a machine-learned potential, ±4 kJ/mol)

reaction, barrier, reaction energy (kJ/mol)
O=C(O)CC1CS1.c1c[nH]cn1>>CC1CS1.O=C=O.c1c[nH]cn1,187,-24
O=C(O)CC1CS1.c1c[nH]cn1>>OC(O)(C[C@@H]1CS1)[C@H]1C=NC=N1,188,68
O=C(O)CC1CS1.c1c[nH]cn1>>O.O=C(CC1CS1)n1ccnc1,235,21
O=C(O)CC1CS1.c1c[nH]cn1>>O=C(O)C[C@@]1([C@H]2N=CCN2)CS1,267,5
O=C(O)CC1CS1.c1c[nH]cn1>>O=C(O)C[C@@]1([C@@H]2C=NCN2)CS1,270,12